Isomers, calculated energies in kJ/mol (electronic energies, gas phase; best shapes found; from a machine-learned potential, ±2 kJ/mol)

isomer,energy
C/C(N=C=N)=[O+]/CBr,0
CC(=O)N(C#[NH+])CBr,13
C=C(O)N(C#[NH+])CBr,79

isomer,energy
C=C(Br)C(=C)OC,0
C=C1CC1(Br)OC,98
COC1=C(CBr)C1,144
COCC1=C(Br)C1,165